Computed reactions, easiest found (gas phase, electronic energies; reactants and products apart; closed-shell steps only; from a machine-learned potential)

# CCC(=C=O)C(C)OC

| product | barrier (kJ/mol) | reaction energy (kJ/mol) | kind |
|---|---|---|---|
| C/C=C(/C=O)CC.C=O | 209 ± 2 | +25 ± 2 | loss of formaldehyde |
| C/C=C(\C=O)CC.C=O | 214 ± 2 | +36 ± 2 | loss of formaldehyde |
| C=CC(=C=O)CC.CO | 274 ± 2 | +66 ± 2 | loss of methanol |
| C=C.COC(C)C#CO | 308 ± 2 | +243 ± 2 | loss of ethylene |
| C=COC.CCC#CO | 312 ± 2 | +222 ± 2 |  |
| CCC#COC(C)OC | 321 ± 2 | +130 ± 2 | [1,3] shift of a group |
| CC[C@@H]1C(=O)C[C@@H]1OC | 332 ± 2 | -3 ± 2 |  |
| C=O.CCC(=C=O)CC | 337 ± 8 | +52 ± 2 | loss of formaldehyde |

* * *

# CC(C)(Cl)C(Cl)CCCl

| product | barrier (kJ/mol) | reaction energy (kJ/mol) | kind |
|---|---|---|---|
| C=C(C)C(Cl)CCCl.Cl | 230 ± 3 | +92 ± 3 | loss of hydrogen chloride |
| CC(C)=C(Cl)CCCl.Cl | 236 ± 3 | +80 ± 3 | loss of hydrogen chloride |
| CC(C)(Cl)/C=C/CCl.Cl | 245 ± 3 | +84 ± 3 | loss of hydrogen chloride |
| C=CC(Cl)C(C)(C)Cl.Cl | 263 ± 3 | +86 ± 3 | loss of hydrogen chloride |
| CC(C)(CCCl)C(Cl)Cl | 327 ± 3 | +30 ± 3 |  |

* * *

# NC1=C(C(N)F)CCCC1

| product | barrier (kJ/mol) | reaction energy (kJ/mol) | kind |
|---|---|---|---|
| F.N=CC1=C(N)CCCC1 | 154 ± 3 | +52 ± 3 | loss of hydrogen fluoride |
| N=C1CCCC[C@@H]1[C@@H](N)F | 280 ± 3 | -1 ± 3 |  |
| C=CC[C@@H](C(=C)N)[C@H](N)F | 387 ± 3 | +104 ± 3 |  |

* * *

# CC/C(=N/CO)C(C)=O

| product | barrier (kJ/mol) | reaction energy (kJ/mol) | kind |
|---|---|---|---|
| CCC1=NCOC1(C)O | 138 ± 3 | -53 ± 3 |  |
| CCC(/N=C/O)=C(\C)O | 146 ± 3 | -32 ± 3 | [1,5] hydrogen shift |
| CCC(/N=C\O)=C(\C)O | 168 ± 3 | -16 ± 3 | [1,5] hydrogen shift |
| C=O.CCC(=N)C(C)=O | 200 ± 3 | +58 ± 3 | loss of formaldehyde |
| CC[C@@]1(/N=C/O)O[C@H]1C | 219 ± 3 | +26 ± 3 |  |
| C=C(O)/C(CC)=N\CO | 293 ± 3 | +46 ± 3 | [1,3] hydrogen shift |
| CC/C=N/COC(C)=O | 300 ± 3 | -52 ± 3 |  |

* * *

# C[C@H](C#N)[C@@H](C)CCBr

| product | barrier (kJ/mol) | reaction energy (kJ/mol) | kind |
|---|---|---|---|
| Br.C=C[C@H](C)[C@H](C)C#N | 253 ± 3 | +92 ± 3 | loss of hydrogen bromide |
| C=CCCBr.CC=C=N | 303 ± 3 | +225 ± 3 |  |
| C[C@H]([C@H](C)C#N)[C@@H](C)Br | 303 ± 3 | -5 ± 3 |  |
| C/C=C\CBr.CC=C=N | 306 ± 3 | +220 ± 3 |  |
| CC(=C=N)C(C)CCBr | 402 ± 3 | +111 ± 3 |  |

* * *

# NC1(N)C[C@@]2(S)OC[C@@]12F

| product | barrier (kJ/mol) | reaction energy (kJ/mol) | kind |
|---|---|---|---|
| NC1(N)CC(=S)C1(F)CO | 153 ± 3 | -53 ± 3 |  |
| N=C(N)C[C@@]1(S)OC[C@@H]1F | 202 ± 3 | -67 ± 3 |  |
| C=C(F)C(N)(N)CC(=O)S | 215 ± 9 | -119 ± 3 |  |
| C=O.NC1(N)CC(S)=C1F | 226 ± 9 | +69 ± 3 | retro-[2+2] cycloaddition |
| CC(N)(N)C1(F)COC1=S | 267 ± 3 | -80 ± 3 |  |

* * *

# N[C@@H](F)[C@@]1(F)CNOC1

| product | barrier (kJ/mol) | reaction energy (kJ/mol) | kind |
|---|---|---|---|
| F.N=CC1(F)CNOC1 | 189 ± 3 | +65 ± 3 | loss of hydrogen fluoride |
| F.NC(F)C1=CONC1 | 273 ± 3 | +48 ± 3 | loss of hydrogen fluoride |
| F.NC(F)C1=CNOC1 | 275 ± 3 | +58 ± 3 | loss of hydrogen fluoride |
| F.N/C(F)=C1/CNOC1 | 301 ± 3 | +70 ± 3 | loss of hydrogen fluoride |

* * *

# CO[C@@H](C)[C@@H]1C[C@@H]1Cl

| product | barrier (kJ/mol) | reaction energy (kJ/mol) | kind |
|---|---|---|---|
| CO/C(C)=C\CCCl | 302 ± 9 | -44 ± 2 |  |

* * *

# C=CC1=C=C(C)SCC1

| product | barrier (kJ/mol) | reaction energy (kJ/mol) | kind |
|---|---|---|---|
| CC1=C2CC=C2CCS1 | 89 ± 3 | -100 ± 3 | ring closure (ring of 4) |
| C=CC(=C)C#CC.C=S | 158 ± 3 | +106 ± 3 | retro-[4+2] cycloaddition |
| C=C.C=CC#CC(C)=S | 180 ± 3 | +96 ± 3 | retro-[4+2] cycloaddition |
| C=C/C(C#CC)=C/CS | 238 ± 3 | -20 ± 3 |  |
| C=C[C@@H]1C2=C(C)SC[C@H]21 | 246 ± 3 | +38 ± 3 |  |
| C=CC(=C=CC)CC=S | 247 ± 3 | +1 ± 3 |  |
| C=C=C=C(C=C)CCS | 303 ± 3 | +35 ± 3 |  |

* * *

# C=C=C(C)C(C=S)PN

| product | barrier (kJ/mol) | reaction energy (kJ/mol) | kind |
|---|---|---|---|
| C=C=C(C)C(CS)P=N | 112 ± 3 | +26 ± 3 |  |
| C=C[C@@]1(C)[C@@H](C=S)P1N | 150 ± 3 | -52 ± 3 |  |
| C=C1SCC(PN)=C1C | 218 ± 3 | -141 ± 3 |  |
| C=C=C(C)/C(=C/S)PN | 255 ± 3 | +13 ± 3 | [1,3] hydrogen shift |
| C#C[C@@]1(C)[C@H](S)[C@H]1PN | 263 ± 3 | +52 ± 3 |  |
| C=C=C(C)/C(=C\S)PN | 275 ± 3 | +4 ± 3 | [1,3] hydrogen shift |

* * *

# C[C@@H]1SC[C@@H](N)[C@@]1(Cl)[SiH2]Cl

| product | barrier (kJ/mol) | reaction energy (kJ/mol) | kind |
|---|---|---|---|
| C[C@@H]1SC=C[C@@]1(Cl)[SiH2]Cl.N | 298 ± 3 | +58 ± 3 | loss of ammonia |
| C=C[C@](Cl)([SiH2]Cl)[C@H](N)CS | 310 ± 9 | +93 ± 3 |  |

* * *

# FC(S)Br.O=B/C=C(/O)Cl

| product | barrier (kJ/mol) | reaction energy (kJ/mol) | kind |
|---|---|---|---|
| O/C(Cl)=C/B(Br)OC(F)S | 131 ± 3 | -133 ± 3 |  |